Computed reactions, easiest found (gas phase, no zero-point energy; relative to separate molecules; products apart, ions in contact; closed-shell steps only; from a machine-learned potential)

Reactions of CC(=O)c1ccc([N+](=O)[O-])o1

| product | reaction energy (kcal/mol) | barrier (kcal/mol) | kind |
|---|---|---|---|
| C/C([O-])=C1/C=C=C([N+](=O)O)O1 | 59 ± 1 | 60 ± 1 | [1,4] hydrogen shift |
| C/C([O-])=C1\C=C=C([N+](=O)O)O1 | 61 ± 1 | 61 ± 1 | [1,4] hydrogen shift |
| CC(=O)c1ccc(ON=O)o1 | -3 ± 1 | 63 ± 2 | [1,2] shift of a group |
| CC(=O)C1=CC2O[N+]([O-])=C2O1 | 56 ± 1 | 69 ± 1 | ring closure (ring of 4) |

Reactions of N/N=C(C=S)/C(O)=C/O

| product | reaction energy (kcal/mol) | barrier (kcal/mol) | kind |
|---|---|---|---|
| N=NC(=C\S)/C(O)=C/O | 10 ± 1 | 16 ± 1 | [1,5] hydrogen shift |
| N/N=C(\C[S-])C(=O)C=[OH+] | 30 ± 2 | 57 ± 2 | [1,4] hydrogen shift |
| N=N/C(C=S)=C(/O)CO | 12 ± 1 | 74 ± 2 | [1,5] hydrogen shift |

Reactions of CCc1ccc(N=[N+]=[N-])o1

| product | reaction energy (kcal/mol) | barrier (kcal/mol) | kind |
|---|---|---|---|
| CCC(=O)/C=C\C#N.N#N | -52 ± 1 | 26 ± 1 | loss of nitrogen |
| CCC1=CC2N=NN=C2O1 | 19 ± 1 | 38 ± 1 | ring closure (ring of 5) |

Reactions of C[C@@]12O[C@@H]1C(=O)C[C@@H]2F

| product | reaction energy (kcal/mol) | barrier (kcal/mol) | kind |
|---|---|---|---|
| C=C1[C@H](O)C(=O)C[C@@H]1F | -6 ± 1 | 64 ± 1 |  |

Reactions of O=C(COC(F)(F)F)OC[SiH3]

| product | reaction energy (kcal/mol) | barrier (kcal/mol) | kind |
|---|---|---|---|
| FC(F)(F)OCC1OC[SiH2]O1 | -21 ± 1 | 52 ± 1 |  |
| C1O[SiH2]1.O=CCOC(F)(F)F | 27 ± 1 | 66 ± 1 |  |
| C=[SiH2].O=C(O)COC(F)(F)F | 29 ± 1 | 66 ± 1 |  |
| O=C[SiH3].O[C]COC(F)(F)F | 84 ± 1 | 101 ± 1 |  |

Reactions of N=C1COCC1Cl

| product | reaction energy (kcal/mol) | barrier (kcal/mol) | kind |
|---|---|---|---|
| Cl.N=C1C=COC1 | 6 ± 1 | 61 ± 1 | loss of hydrogen chloride |
| N=C1COC(Cl)C1 | -7 ± 1 | 63 ± 1 |  |
| NC1=C(Cl)COC1 | -1 ± 1 | 75 ± 1 | [1,3] hydrogen shift |
| C=C(Cl)C(=N)CO | 2 ± 1 | 77 ± 1 |  |
| COCC(Cl)C#N | 4 ± 1 | 99 ± 1 |  |

Reactions of CC(N)CF.CC1N=CN=N1

| product | reaction energy (kcal/mol) | barrier (kcal/mol) | kind |
|---|---|---|---|
| C[C@@H](CF)N[C@@H]1N=N[C@H](C)N1 | -10 ± 1 | 44 ± 1 | addition |
| CC(=[NH2+])CF.CC1[N-]N=CN1 | 43 ± 2 | 45 ± 2 | hydrogen transfer between molecules |

Reactions of COC(C)=O.OO

| product | reaction energy (kcal/mol) | barrier (kcal/mol) | kind |
|---|---|---|---|
| COC(C)(O)OO | -2 ± 1 | 35 ± 1 | addition |
| CC(=O)O.COO | -3 ± 1 | 64 ± 1 |  |

Reactions of CP(C)(=O)c1ccc(O)o1

| product | reaction energy (kcal/mol) | barrier (kcal/mol) | kind |
|---|---|---|---|
| C=P(C)(O)c1ccc(O)o1 | 36 ± 1 | 58 ± 1 | [1,3] hydrogen shift |
| CP(C)(=O)/C(O)=C/C=C=O | 13 ± 1 | 64 ± 1 |  |
| CP(C)(=O)C1=CCC(=O)O1 | -10 ± 1 | 66 ± 1 | [1,3] hydrogen shift |
| CP(C)(=O)C=C=CC(=O)O | 7 ± 1 | 68 ± 1 |  |
| C/[P+]([O-])=C1/C=CC(C)(O)O1 | 33 ± 1 | 91 ± 1 | [1,5] shift of a group |

Reactions of CN1SC1=S.O=CC1=NCC1

| product | reaction energy (kcal/mol) | barrier (kcal/mol) | kind |
|---|---|---|---|
| CN1S[C@@H]1S[C@@]1(C=O)CC=N1 | -15 ± 1 | 35 ± 1 | addition |
| CN1S[C@@]1(S)[C@@]1(C=O)CC=N1 | -20 ± 1 | 37 ± 1 | addition |

Reactions of COC(=O)CSC.O=CO

| product | reaction energy (kcal/mol) | barrier (kcal/mol) | kind |
|---|---|---|---|
| COC(O)(CSC)OC=O | 5 ± 1 | 18 ± 1 | addition |
| CO.CSCC(=O)OC=O | 16 ± 1 | 42 ± 1 |  |

Reactions of C=C1C(=C)C1C.C=C=CO

| product | reaction energy (kcal/mol) | barrier (kcal/mol) | kind |
|---|---|---|---|
| C#C[C@@H](O)C[C@H]1C(=C)[C@H]1C | -31 ± 1 | 30 ± 1 | addition |
| C=CC(O)CC1=C(C)C1=C | -36 ± 1 | 34 ± 1 | addition |